Loss of water, calculated (gas phase, electronic energies; reactants and products apart; closed-shell steps only; from a machine-learned potential, ±3 kJ/mol)

(barrier, reaction energy; kJ/mol)
CC(O)=C=CF.OC(O)S → CC(=O)/C=C\F.O.OC=S: 36, -82
CC1=CCC(F)NC1(O)O → CC1=CCC(F)NC1=O.O: 155, -24
CC(F)=C=C=CC(N)(O)ON → CC(F)=C=C=CC(=N)ON.O: 219, 30
C[C@@]1(O)NCC(=O)[C@H]1O → CC1=NCC(=O)C1O.O: 221, 40
C[C@@]1(O)NCC(=O)[C@H]1O → C=C1NCC(=O)C1O.O: 232, 74
C=C(C(C)ON)N(C)O → C=NC(=C)C(C)ON.O: 236, -92
C=CC[C@@H](O)[C@@H](OC)C(=O)O → C=CC[C@H]1OC(=O)[C@@H]1OC.O: 245, 86
CC1(O)CCC=C1Cl → CC1=C(Cl)C=CC1.O: 273, 42
CC1(O)CCC=C1Cl → C=C1CCC=C1Cl.O: 280, 53
C/C(CC(C)(O)C=S)=N/F → CC(/C=C(\C)C=S)=N/F.O: 294, 56
C=C(C#CCl)C(C)O → C=CC(=C)C#CCl.O: 314, 50
O[C@@H]1CCO[C@H](Cl)C1 → ClC1CC=CCO1.O: 319, 60
CON(C)C(=O)OCNO → CON(C)C(=O)OC=N.O: 336, -109
NOC/N=C/CO → C=C=NCON.O: 353, 81
CCOS[C@@H]1C[C@]1(O)CN → CCOSC1C/C1=C\N.O: 371, 102